Computed activation energies (electronic energies, gas phase; relative to separate molecules; closed-shell steps only; ±0.6 kcal/mol)

product, barrier (kcal/mol)

From CB(N)C=O.N#CC1C[SiH2]1
CB(N)C(O)N=C=C1C[SiH2]1	33

From C=C([C@H](C)N=O)[C@@H](N)NCC
C=CC(=C)C(N)NCC.N=O	51
C=C(C=N)C(C)N=O.CCN	55
C=C(/C=N/CC)C(C)N=O.N	61
C=C(/C(C)=N\O)C(N)NCC	67
C=CC(C)N=O.CC/N=C\N	75
CCN[C@@H]1N[C@]1(C)[C@H](C)N=O	80
CCN[C@@H]1N[C@@]1(C)[C@H](C)N=O	81
C[C@@H]1C[C@H]([C@H](C)N=O)[C@@H](N)N1	100

From CN(N)C=C=S
C=[N+](N)/C=C/[S-]	32
C#CS.CN=N	34
C#CS.C=NN	43
CN([NH3+])C#C[S-]	54
CC(=S)/C=N/N	61

From CC1(O)COCCC1=S
C=COCC(C)(O)C=S	59
CC1(O)COCC=C1S	64
C=C1COCCC1=S.O	73
CC1=COCCC1=S.O	82
CC(=O)COCCC=S	91
CCOCC1(C)OC1=S	95
C.O=C1COCCC1=S	95
COCCC(=S)C(C)=O	108

From COC1SC1=O.N[C@@H]1O[C@H]1F
CO[C@]1([C@@H](N)[C@@H](O)F)SC1=O	31

From CC[C@@H](NN)[C@@](C)(N)S
CC[C@@H](NN)[C@@](C)([NH3+])[S-]	35
CC(=N)S.CCC=N.N	70
C.CCC(NN)C(N)=S	73
CC/C(NN)=C(\C)N.S	76
CC(=N)S.CCCNN	101

From C=C(P)C(F)=S.CNNC=N
C[NH+](C/C(P)=C(\F)[S-])NC=N	11
CN/N=C\NC(C)(P)C(F)=S	30

From CN(NO)[C@@]1(C)O[C@H]1O
CC(C(=O)O)N(C)NO	33
CN(NO)C(C)(O)C=O	39
CN[C@@]1(C)O[C@H]1O.N=O	39
CC(OC=O)N(C)[NH2+][O-]	46
C[C-](OC=O)N(C)[NH2+]O	60

From C#CC(=N)/C(=C\CS)N=C
C=NC1=CCSC=C=C1N	47
[CH]/N=C(/CCS)C(=N)C#C	58

From CP1SC=CC[SiH]1Cl
C=P[SiH](Cl)CCC=S	47
CP[SiH](Cl)/C=C\C=S	70

From NC(N)OCS.O=C1NC1(O)O
N=C(O)C(=O)O.NC(N)OCS	-9

From C=CNC(C)=N.N#CC(=O)BN
CC(=N)/N=C/CC(O)(BN)C#N	11
CC(=N)/N=C/C/N=C/C(=O)BN	42
CC(=N)/N=C\COC(BN)C#N	45
CC(=N)NCCNBC(=O)C#N	84